Computed reactions and their energies (electronic energies, gas phase; relative to separate molecules; products apart, ions in contact; ±0.03 eV)

CCSCN(CC)C(C)(N)O

| product | reaction energy (eV) |
|---|---|
| CC(N)=O.CCNCSCC | -0.12 |
| CC(=N)O.CCNCSCC | 0.34 |
| C.CCSCN(CC)C(N)=O | -0.65 |

* * *

CC/C(=N/C)OC(C)CN

| product | reaction energy (eV) |
|---|---|
| C/C=C/N.CCC(=O)NC | -0.29 |
| C=NC(=O)CC.CCCN | 0.26 |

* * *

NCCC1=NCCN(N)C1

| product | reaction energy (eV) |
|---|---|
| C=C1CN(N)CCN1.C=N | 1.18 |
| N.NCCC1=NCCN=C1 | -0.44 |
| N.NCCC1=NCC=NC1 | -0.52 |
| C=NCC(N)(CCN)N=C | -0.04 |
| C=N.CC1=NCCN(N)C1 | 0.92 |

* * *

C[C@@H]1C(=S)[C@H]1Cl.NC1=NCS1

| product | reaction energy (eV) |
|---|---|
| C[C@H]1[C@H](Cl)[C@H]1SN1CSC1=N | -1.15 |
| C[C@H]1[C@H](Cl)[C@H]1S[C@@]1(N)N=CS1 | -1.13 |
| C[C@H]1[C@H](Cl)[C@H]1S[C@]1(N)N=CS1 | -1.12 |

* * *

C=NC(F)(CO)SN

| product | reaction energy (eV) |
|---|---|
| OCC1(F)NCNS1 | -0.49 |
| CN1S(=N)C1(F)CO | 1.61 |
| C/N=C(\F)SN.C=O | 0.63 |
| NSC1(F)COCN1 | -0.32 |

* * *

C/[NH+]=C(/N)C(C)S/C([O-])=C1/C=NO1

| product | reaction energy (eV) |
|---|---|
| CNC(=N)C(C)S/C(O)=C1/C=NO1 | -0.51 |

* * *

CCC(C)(C)N(F)NCl

| product | reaction energy (eV) |
|---|---|
| CCC(C)(C)/N=N/Cl.F | -1.68 |
| CCC(C)(C)/N=N\Cl.F | -1.88 |
| CCC(C)(C)[N+]#N.F.[Cl-] | -2.38 |

* * *

C=CC(P)OC.CC/N=C(\C)S

| product | reaction energy (eV) |
|---|---|
| CCN(C(C)=S)[C@@H](C)[C@@H](P)OC | -1.35 |
| CC/N=C(\C)S[C@@H](C)[C@@H](P)OC | -1.12 |